Computed reactions, easiest found (gas phase, no zero-point energy; reactants and products apart; closed-shell steps only; machine-learned potential)

CC(=O)Nc1cc(C2CCC2)no1

| product | barrier (kcal/mol) | reaction energy (kcal/mol) |
|---|---|---|
| C/C(O)=N\c1cc(C2CCC2)no1 | 45.7 ± 0.9 | 10.0 ± 0.9 |
| C.O=C=Nc1cc(C2CCC2)no1 | 87.1 ± 0.9 | 17.3 ± 0.9 |


O/C=C(\S)CO.O=C1[C@H]2N=N[C@@H]12

| product | barrier (kcal/mol) | reaction energy (kcal/mol) |
|---|---|---|
| O=C([SH+]/C(=C\[O-])CO)C1C=NN1 | 5.9 ± 0.9 | -19.0 ± 1.0 |
| [O-]c1c[nH+]n(C(O)C(=S)CO)c1 | 19.2 ± 1.0 | -59.1 ± 1.0 |


CC#CC(C)Cl.O=C1OC1CF

| product | barrier (kcal/mol) | reaction energy (kcal/mol) |
|---|---|---|
| CC(Cl)=C=C(C)O[C@@H]1O[C@H]1CF | 48.5 ± 0.8 | -6.2 ± 0.8 |


NCN(N)C(O)F

| product | barrier (kcal/mol) | reaction energy (kcal/mol) |
|---|---|---|
| F.NCN(N)C=O | 26.5 ± 0.5 | -2.6 ± 0.5 |
| NCNN.O=CF | 55.7 ± 0.5 | 12.6 ± 0.5 |
| C=N.NNC(O)F | 61.8 ± 0.5 | 19.9 ± 0.5 |
| N=CN(N)C(O)F.[H][H] | 97.9 ± 0.5 | 20.0 ± 0.5 |


CCC(C)(O)Cl.O=C=C1C2NN12

| product | barrier (kcal/mol) | reaction energy (kcal/mol) |
|---|---|---|
| CC[C@@](C)(Cl)O/C(O)=C1/[C@H]2NN12 | 33.5 ± 0.9 | -13.7 ± 0.8 |
| C[C@@H](C(=O)[C@H]1[C@H]2NN21)[C@](C)(O)Cl | 54.9 ± 0.9 | -48.5 ± 0.8 |


c1coc(-c2cc(C3CC3)no2)c1

| product | barrier (kcal/mol) | reaction energy (kcal/mol) |
|---|---|---|
| C=CCc1cc(-c2ccco2)on1 | 64.3 ± 2.2 | -3.6 ± 0.9 |